Lowest calculated barriers found (electronic energies, gas phase; products apart; closed-shell steps only; from a machine-learned potential)

{"reactant": "FC1OCC1(F)F", "reactions_kcal_mol": [{"product": "C=C(F)F.O=CF", "barrier": 66, "reaction_energy": -1, "error": 2, "type": "retro-[2+2] cycloaddition"}, {"product": "O=CC(F)(F)CF", "barrier": 81, "reaction_energy": -9, "error": 1}, {"product": "F.FC1=COC1F", "barrier": 85, "reaction_energy": 34, "error": 1, "type": "loss of hydrogen fluoride"}, {"product": "F.FC1=C(F)OC1", "barrier": 92, "reaction_energy": 37, "error": 1, "type": "loss of hydrogen fluoride"}]}